Isomers by computed energy, kJ/mol (gas phase, electronic energies; best shapes found; ±3 kJ/mol)

CC(=O)[C@H](F)[C@@H](C)C(C)C  0
C/C(O)=C(\F)C(C)C(C)C  51
C[C@H]1C(C)(C)[C@@]1(F)[C@H](C)O  79

NC(N)=C(N)/C=C\C=S  0
NC1(N)[C@H]2[C@H](C=S)[C@]21N  166
N[C]C(C=S)C=C(N)N  168